Computed reactant, transition state and product (electronic energies, gas phase; ±0.6 kcal/mol)

C/C=C/C1=C2SC12 → C/C=C/C#CC=S

Start (Å)
C 0.591 1.121 -2.044
C 0.599 0.627 -0.637
C -0.380 -0.108 -0.094
C -0.355 -0.545 1.280
C 0.621 -0.827 2.227
S -0.426 -1.187 3.659
C -1.117 -1.427 2.077
H -0.301 0.790 -2.573
H 1.467 0.766 -2.587
H 0.623 2.211 -2.068
H 1.454 0.879 -0.019
H -1.255 -0.369 -0.678
H -1.434 -2.420 1.775

Saddle point (Å), 20.6 kcal/mol above the start
C 0.138 1.310 -1.981
C 0.633 0.673 -0.726
C -0.101 -0.158 0.024
C 0.403 -0.765 1.236
C 1.264 -1.173 2.093
S -1.443 -1.067 3.388
C -0.580 -1.646 2.159
H -0.879 0.997 -2.207
H 0.777 1.046 -2.824
H 0.155 2.397 -1.894
H 1.643 0.906 -0.408
H -1.119 -0.398 -0.257
H -0.801 -2.612 1.715

Product (Å), -41.9 kcal/mol from the start
C 0.697 1.243 -2.334
C 0.664 0.515 -1.034
C -0.465 0.201 -0.380
C -0.475 -0.487 0.859
C -0.533 -1.072 1.923
S -1.940 -2.062 3.989
C -0.576 -1.752 3.155
H -0.308 1.485 -2.677
H 1.190 0.643 -3.099
H 1.265 2.169 -2.240
H 1.612 0.229 -0.593
H -1.427 0.477 -0.797
H 0.384 -2.078 3.548

Changing bonds at start, saddle and product (Å; atoms numbered as listed): C4-C7 1.41, 1.61, 2.62; C5-S6 1.81, 3.00, 2.69


CCC1=C(ON)C(C)NC1 → C=C(CC)C(ON)C(C)=N

Start (Å)
C -1.887 -2.178 0.610
C -1.126 -1.052 1.308
C -0.049 -0.468 0.449
C 0.012 0.629 -0.313
O -0.871 1.627 -0.606
N -2.223 1.310 -0.226
C 1.325 0.750 -1.048
C 1.969 2.120 -0.974
N 2.167 -0.287 -0.439
C 1.248 -1.221 0.238
H -2.401 -1.796 -0.271
H -1.212 -2.971 0.291
H -2.628 -2.618 1.277
H -1.827 -0.281 1.616
H -0.659 -1.447 2.214
H -2.738 1.489 -1.083
H -2.469 2.068 0.404
H 1.153 0.501 -2.102
H 2.937 2.105 -1.476
H 1.341 2.869 -1.454
H 2.118 2.414 0.066
H 2.719 0.166 0.278
H 1.085 -2.101 -0.392
H 1.684 -1.576 1.174

Saddle point (Å), 73.2 kcal/mol above the start
C -2.217 -1.697 1.097
C -1.136 -0.730 1.574
C 0.091 -0.721 0.683
C 0.344 0.436 -0.119
O -0.594 1.416 -0.217
N -1.816 0.941 -0.857
C 1.548 0.672 -0.963
C 1.828 2.127 -1.305
N 2.567 -0.235 -0.991
C 0.949 -1.774 0.740
H -2.541 -1.456 0.086
H -1.832 -2.716 1.086
H -3.082 -1.671 1.759
H -1.538 0.278 1.674
H -0.812 -1.025 2.573
H -2.024 1.709 -1.489
H -2.515 0.996 -0.120
H 0.762 0.217 -1.708
H 2.493 2.167 -2.165
H 0.928 2.691 -1.523
H 2.327 2.595 -0.457
H 3.390 0.238 -1.357
H 1.804 -1.842 0.090
H 0.748 -2.565 1.451

Product (Å), 4.5 kcal/mol from the start
C -2.111 -1.503 1.281
C -1.014 -0.581 1.806
C 0.193 -0.538 0.907
C -0.054 -0.083 -0.515
O -0.907 1.056 -0.419
N -1.331 1.408 -1.746
C 1.212 0.235 -1.278
C 1.841 1.573 -1.024
N 1.663 -0.667 -2.055
C 1.392 -0.945 1.324
H -2.495 -1.154 0.323
H -1.733 -2.516 1.145
H -2.946 -1.541 1.979
H -1.417 0.426 1.919
H -0.692 -0.915 2.793
H -1.342 2.422 -1.719
H -2.306 1.126 -1.779
H -0.571 -0.876 -1.064
H 2.797 1.649 -1.538
H 1.187 2.372 -1.371
H 1.993 1.722 0.045
H 2.533 -0.360 -2.488
H 2.258 -0.949 0.678
H 1.522 -1.312 2.333

Bond lengths, start to saddle to product (Å; atoms in order): C7-H18 1.10, 1.17, 2.11; N9-C10 1.47, 2.82, 3.40; C4-H18 2.13, 1.66, 1.09